Calculated reactions, lowest barriers found (gas phase, electronic energies; products apart; closed-shell steps only; ±3 kJ/mol)

Start: CC(C)(N)C1(O)ONCS1

| product | reaction energy (kJ/mol) | barrier (kJ/mol) |
|---|---|---|
| CC(C)(N)C(=O)SCNO | -7 | 193 |
| C.C/C(N)=C(\O)SCN=O | 161 | 353 |
| CC(C)N.O=C1ONCS1 | 23 | 370 |